Calculated start, saddle point and product (electronic energies, gas phase; ±0.02 eV)

C=C1C=CC(/C(C)=N/C)CS1 → C=C1SC[C@H]2C[C@@H]1C/C2=N\C

Start (Å)
C -0.684 0.240 3.848
C -0.224 0.323 2.589
C 0.767 -0.617 2.080
C 1.297 -0.612 0.848
C 1.018 0.424 -0.211
C 0.114 -0.111 -1.317
C 0.414 -1.516 -1.779
N -0.786 0.659 -1.774
C -1.687 0.196 -2.813
C 0.519 1.724 0.393
S -0.911 1.493 1.474
H -1.409 0.944 4.230
H -0.345 -0.552 4.501
H 1.084 -1.382 2.781
H 2.005 -1.393 0.600
H 1.980 0.637 -0.694
H 1.481 -1.716 -1.696
H 0.116 -1.677 -2.812
H -0.102 -2.241 -1.150
H -2.663 0.642 -2.639
H -1.808 -0.887 -2.859
H -1.335 0.551 -3.783
H 0.178 2.396 -0.390
H 1.316 2.200 0.962

Saddle point (Å), 2.69 eV above the start
C -0.287 0.121 3.647
C 0.079 0.361 2.355
C 1.210 -0.266 1.778
C 1.531 -0.314 0.379
C 0.898 0.714 -0.582
C -0.105 -0.080 -1.406
C 0.386 -1.404 -1.723
N -1.274 0.400 -1.613
C -2.258 -0.448 -2.265
C 0.286 1.908 0.129
S -0.918 1.444 1.391
H -1.122 0.635 4.099
H 0.243 -0.618 4.232
H 1.808 -0.872 2.449
H 2.595 -0.471 0.210
H 1.682 1.085 -1.248
H 1.070 -1.316 -0.086
H 1.409 -1.503 -2.065
H -0.287 -2.204 -1.992
H -3.224 0.047 -2.231
H -2.354 -1.415 -1.761
H -1.999 -0.634 -3.308
H -0.273 2.514 -0.579
H 1.066 2.515 0.588

Product (Å), -0.61 eV from the start
C -0.047 -0.448 3.251
C 0.004 -0.029 1.984
C 0.739 -0.769 0.899
C 1.762 0.166 0.228
C 0.867 1.055 -0.636
C -0.155 0.078 -1.178
C -0.190 -1.139 -0.270
N -0.822 0.314 -2.229
C -1.790 -0.695 -2.636
C 0.171 2.110 0.220
S -0.915 1.397 1.497
H -0.562 0.119 4.012
H 0.415 -1.384 3.535
H 1.211 -1.645 1.344
H 2.355 0.724 0.950
H 1.396 1.556 -1.446
H 2.437 -0.417 -0.400
H 0.204 -2.005 -0.809
H -1.204 -1.380 0.048
H -2.389 -0.307 -3.454
H -2.458 -0.975 -1.818
H -1.283 -1.598 -2.984
H -0.490 2.715 -0.399
H 0.908 2.759 0.695

Changing bonds at start, saddle and product (Å; atoms numbered as listed): C7-H17 1.09, 1.78, 2.73; C3-C7 3.98, 3.77, 1.54; C4-H17 2.78, 1.20, 1.09


C#CCCC(O)O → C#CCCC=O.O (loss of water)

Start (Å)
C -0.287 0.068 -1.146
C 0.869 0.348 -0.211
O -1.218 1.109 -0.966
O 0.123 -0.021 -2.486
C 0.449 0.385 1.260
C -0.100 -0.892 1.715
C -0.550 -1.955 2.064
H -0.740 -0.899 -0.926
H 1.296 1.315 -0.483
H 1.626 -0.417 -0.368
H -1.986 0.910 -1.505
H 0.544 0.813 -2.713
H 1.311 0.637 1.877
H -0.296 1.166 1.402
H -0.944 -2.886 2.384

Saddle point (Å), 2.04 eV above the start
C 0.082 -0.091 -1.242
C 1.058 0.252 -0.155
O -0.996 1.242 -1.296
O 0.433 0.078 -2.490
C 0.431 0.355 1.234
C -0.227 -0.882 1.653
C -0.765 -1.913 1.973
H -0.595 -0.917 -0.994
H 1.548 1.186 -0.425
H 1.813 -0.537 -0.172
H -1.906 0.924 -1.341
H -0.452 1.022 -2.316
H 1.201 0.609 1.962
H -0.295 1.169 1.239
H -1.234 -2.818 2.268

Product (Å), 0.24 eV from the start
C 0.336 -0.692 -1.282
C 1.024 0.000 -0.139
O -0.676 2.504 -1.108
O -0.219 -0.104 -2.186
C 0.085 0.080 1.077
C -0.331 -1.242 1.546
C -0.657 -2.347 1.900
H 0.324 -1.792 -1.258
H 1.295 1.009 -0.444
H 1.918 -0.563 0.130
H -1.262 3.115 -1.551
H -0.598 1.747 -1.703
H 0.596 0.606 1.882
H -0.787 0.675 0.810
H -0.955 -3.314 2.222

Changing bonds at start, saddle and product (Å; atoms numbered as listed): C1-O3 1.41, 1.72, 3.36; O4-H12 0.96, 1.30, 1.95; O3-H12 2.50, 1.18, 0.97


COCCC(O)CCl → COC/C=C\CCl.O (loss of water)

Start (Å)
C 1.438 0.632 -0.524
C 0.083 0.678 -1.213
O 1.469 1.699 0.408
C 1.703 -0.695 0.162
Cl 3.353 -0.684 0.868
C -1.106 0.496 -0.294
O -1.236 -0.877 0.025
C -2.319 -1.100 0.898
H 2.214 0.779 -1.283
H 0.045 -0.079 -1.996
H 0.005 1.655 -1.691
H 2.304 1.647 0.882
H 1.009 -0.868 0.976
H 1.661 -1.522 -0.540
H -0.975 1.086 0.618
H -2.019 0.842 -0.793
H -3.260 -0.768 0.450
H -2.178 -0.571 1.845
H -2.371 -2.168 1.087

Saddle point (Å), 3.16 eV above the start
C 1.422 0.389 -0.463
C 0.152 0.685 -1.047
O 1.668 2.092 0.154
C 1.551 -0.402 0.794
Cl 3.202 -0.349 1.458
C -1.097 0.262 -0.350
O -1.207 -1.160 -0.335
C -2.386 -1.573 0.316
H 2.276 0.317 -1.126
H 0.129 0.661 -2.129
H 0.691 1.947 -0.550
H 2.410 2.560 -0.253
H 0.873 -0.044 1.561
H 1.319 -1.440 0.568
H -1.124 0.625 0.686
H -1.968 0.687 -0.859
H -3.275 -1.187 -0.193
H -2.407 -1.228 1.355
H -2.408 -2.659 0.299

Product (Å), 0.57 eV from the start
C 1.354 -0.365 -1.546
C 0.199 0.234 -1.838
O 0.676 1.293 2.126
C 1.698 -0.891 -0.198
Cl 3.175 -0.059 0.432
C -0.903 0.476 -0.847
O -1.356 -0.763 -0.328
C -2.328 -0.556 0.675
H 2.102 -0.497 -2.318
H 0.033 0.564 -2.856
H 1.585 1.159 1.839
H 0.750 1.691 2.996
H 0.911 -0.727 0.528
H 1.956 -1.946 -0.223
H -0.550 1.109 -0.026
H -1.734 0.995 -1.335
H -3.206 -0.043 0.268
H -1.919 0.040 1.495
H -2.625 -1.533 1.044

Changing bonds at start, saddle and product (Å; atoms numbered as listed): C1-O3 1.42, 1.83, 4.09; C2-H11 1.09, 1.46, 4.04; O3-H11 2.56, 1.21, 0.96